Calculated relative energies of isomers, kcal/mol (gas phase, no zero-point energy; best shapes found; ±0.6 kcal/mol)

N[C@@H](S)C1=CSC[C@H]1F  0.0
C/C(F)=C(\C=S)C(N)S  13.8
C[C@@]1(F)SC=C1[C@H](N)S  18.1
C=C(F)/C(=C\S)C(N)S  20.4
C/C(F)=C1/[C@H](S)N[C@@H]1S  26.9
C[C@@H](F)C1=CS[NH2+][C@H]1[S-]  33.1
C/C(F)=C(\C=S)C([NH3+])[S-]  33.7

CC(=O)[C@@]1(C)O[C@H](C)OC1=O  0.0
C=COC(C)(C(C)=O)C(=O)O  19.6
C/C(OCC=O)=C(\C)C(=O)O  23.0
C=CO[C@@]1(C)C(=O)O[C@@]1(C)O  28.2
CC(=O)/C(C)=C(/O)OCC=O  30.4